Computed reactions, easiest found (gas phase, no zero-point energy; products apart; closed-shell steps only; ±0.7 kcal/mol)

reactant: CN/C(=C/F)C(C)C(C)=N
product: C=C1N[C@@](CF)(NC)[C@@H]1C
reaction energy: +11.0 kcal/mol
barrier: 61.1 kcal/mol

reactant: CN/C(=C/F)C(C)C(C)=N
product: C/N=C(/CF)C(C)C(C)=N
reaction energy: -1.0 kcal/mol
barrier: 65.5 kcal/mol

reactant: CN/C(=C/F)C(C)C(C)=N
product: CNC(=C/F)/C(C)=C(\C)N
reaction energy: +2.7 kcal/mol
barrier: 73.3 kcal/mol

reactant: CN/C(=C/F)C(C)C(C)=N
product: CN[C@@H]1[C@H](F)N=C(C)[C@H]1C
reaction energy: -16.2 kcal/mol
barrier: 96.9 kcal/mol

reactant: CN/C(=C/F)C(C)C(C)=N
product: C.CN/C(=C/F)C(C)C#N
reaction energy: +5.9 kcal/mol
barrier: 108.2 kcal/mol